Easiest reactions found, calculated (electronic energies, gas phase; products apart; ±0.6 kcal/mol)

Start: C=C(F)/C(=C/OC)CO
1. COC1CC(F)=C1CO; ΔE = 11.0 kcal/mol; activation energy 39.0 kcal/mol  (ring closure (ring of 4))
2. C=O.COC=C=C(C)F; ΔE = 38.9 kcal/mol; activation energy 57.5 kcal/mol  (loss of formaldehyde)
3. C/C(F)=C(/CO)C1CO1; ΔE = 3.8 kcal/mol; activation energy 78.8 kcal/mol
4. C=C(F)/C=C/OC.C=O; ΔE = 17.9 kcal/mol; activation energy 87.5 kcal/mol  (loss of formaldehyde)